Addition: 10 computed examples (gas phase, electronic energies; relative to separate molecules; machine-learned potential)

(barrier, reaction energy; kcal/mol)
C/C(O)=N\N=S.OCC=S | C/C(O)=N\N=[S+]/C([S-])CO | 7 ± 2 | +2 ± 2
C=C1[C@H](C)[C@H]1Cl.N=C=C1CN1 | C[C@@H]1[C@@H](Cl)[C@@H]1CC(=N)C1=NC1 | 16 ± 1 | -56 ± 1
C1C2[SiH2]ON12.CC#CC(=O)S | CC=C=C(S)O[Si@H]1ON2C[C@H]21 | 18 ± 1 | -40 ± 1
CC1=C(Cl)NN1.OC1NNC1=S | C[C@H]1NN[C@]1(Cl)SC1=NN[C@H]1O | 19 ± 1 | -23 ± 1
CC1=C(N=S)N1.CNC1CO1 | CN[C@]1([C@@]2(C)N/C2=N/S)CO1 | 24 ± 2 | -67 ± 2
C=C(S)NCC.CC/C=C(\F)Cl | CCNC(=S)C[C@H](CC)[C@@H](F)Cl | 28 ± 1 | -45 ± 1
C/C(Br)=C(\N)F.O=c1[nH]c(F)co1 | C[C@](Br)(C(=N)F)[C@]1(O)NC(F)=CO1 | 29 ± 1 | -3 ± 1
CC1(OP)CS1.O=CC1=C(Cl)C1 | C[C@]1(OP[C@@]2(Cl)C/C2=C/O)CS1 | 34 ± 1 | -38 ± 1
C/C(Br)=C(\N)F.O=c1[nH]c(F)co1 | C[C@](Br)(C(=N)F)[C@H]1OC(=O)N[C@@H]1F | 35 ± 1 | -45 ± 1
CPC(C)=S.FC1=NCCN1 | CPC(C)SN1CCN=C1F | 40 ± 1 | -8 ± 1